Calculated reaction energies (gas phase, no zero-point energy; reactants and products apart; closed-shell steps only)

# C=C(CC(O)F)N=N
- OC(F)CC1=NNC1: ΔE = +21 ± 2 kJ/mol
- C=C(CC=O)N=N.F: ΔE = +51 ± 2 kJ/mol
- C=C(C)N=N.O=CF: ΔE = +47 ± 2 kJ/mol
- C=C(/C=C/O)N=N.F: ΔE = +82 ± 2 kJ/mol
- N/N=C1\COC(F)C1: ΔE = -47 ± 2 kJ/mol


# C[C@H](C#N)N(C)C[C@H](O)[SiH3]
- CC(C#N)N(C)CC[SiH2]O: ΔE = -195 ± 3 kJ/mol
- C=C(O)[SiH3].CNC(C)C#N: ΔE = +48 ± 3 kJ/mol
- C=NCC(O)[SiH3].CC=C=N: ΔE = +162 ± 3 kJ/mol
- CC(C#N)N(C)/C=C/[SiH3].O: ΔE = +4 ± 3 kJ/mol
- CC(=C=N)N(C)CC(O)[SiH3]: ΔE = +105 ± 3 kJ/mol
- CC(C#N)N(C)C.O=C[SiH3]: ΔE = +79 ± 3 kJ/mol


# C=[N+](C)[O-].CC(=C=O)P(C)C
- C/C(=C1/OCN(C)O1)P(C)C: ΔE = -77 ± 3 kJ/mol
- C=NC.CC(=C=O)P(C)(C)=O: ΔE = -275 ± 3 kJ/mol
- C/C(C[N+](C)=O)=C(/[O-])P(C)C: ΔE = 0 ± 3 kJ/mol


# C=C(C#N)CF.C[C@H]1[C@H]2C[C@@]12C
- C[C@H]1[C@H]2C[C@](C#N)(CF)C[C@@]12C: ΔE = -256 ± 4 kJ/mol


# CC(=O)O.CN(C)CC=C=O
- CC(=O)OC(=O)CCN(C)C: ΔE = -105 ± 3 kJ/mol
- CN(C)/C=C/C(=O)C(C)(O)O: ΔE = -69 ± 3 kJ/mol


# CONC1CC1.O/C=C\O
- CON(C(O)CO)C1CC1: ΔE = -92 ± 3 kJ/mol


# CC(=C=O)C(N)=O.NO
- CC(=C=O)C(N)(O)ON: ΔE = +12 ± 3 kJ/mol


# CC(=C=O)c1ccc(N)cc1.c1c[nH]cn1
- CC(C(=O)n1ccnc1)c1ccc(N)cc1: ΔE = -135 ± 5 kJ/mol


# CSSC(C)(SC=O)C(=O)F
- C=C(SSC)C(=O)F.OC=S: ΔE = +96 ± 3 kJ/mol
- CSC(C)(SSC=O)C(=O)F: ΔE = +4 ± 3 kJ/mol
- CSS/C(C)=C(\O)F.O=C=S: ΔE = +11 ± 3 kJ/mol
- C=S.CC(S)(SC=O)C(=O)F: ΔE = +152 ± 3 kJ/mol
- CSSC(C)(F)SC=O.[C-]#[O+]: ΔE = +65 ± 3 kJ/mol
- CSSC(=O)C(C)(F)SC=O: ΔE = +30 ± 3 kJ/mol


# CC(=C=O)C(F)F.CP(C)C
- CC(=O)C(C)(C(F)F)P(C)C: ΔE = -118 ± 3 kJ/mol


# O=CC(=O)S
- O=C1SC1O: ΔE = +59 ± 2 kJ/mol
- O=CC(O)=S: ΔE = +3 ± 1 kJ/mol
- O=CS.[C-]#[O+]: ΔE = +3 ± 2 kJ/mol
- O=C=S.[CH]O: ΔE = +219 ± 1 kJ/mol
- O[C]S.[C-]#[O+]: ΔE = +185 ± 1 kJ/mol


# N=C1CC1C=O.S=CC1NS1
- N#C[C@H](C=O)C[C@@H]1SS[C@H]1N: ΔE = -337 ± 3 kJ/mol